Addition: 15 computed examples (gas phase, electronic energies; relative to separate molecules; closed-shell steps only; machine-learned potential)

(barrier, reaction energy; kcal/mol)
C=COC(=O)Cl.CC(C)OCBr → CC(C)OC(Br)CCOC(=O)Cl: 91.5 ± 0.8, -30.8 ± 0.8
CC(=C=S)C#N.CCO[SiH2]O → CCO[SiH](O)S/C=C(\C)C#N: 10.7 ± 0.8, -51.4 ± 0.8
CSNN(C)C.N=C1CCSS1 → CSN(N(C)C)C1(N)CCSS1: 42.8 ± 0.8, -12.9 ± 0.8
C=C1CPCO1.N#CNOCO → OCON=C=NCC1CPCO1: 43.0 ± 0.8, -7.7 ± 0.8
CCSC(O)S.N#COC(=O)S → CCS[C@@H](S)O[C@](O)(S)OC#N: 44.2 ± 0.8, -0.5 ± 0.8
CC#CC#CN.NC(=O)n1cnc(=O)s1 → CC(=C=C=C=N)C1N=C(O)SN1C(N)=O: 21.4 ± 1.1, -4.9 ± 1.1
CC1=CCC1C.COCC#N → COC=C=N[C@@]1(C)CC[C@@H]1C: 42.8 ± 0.9, 2.5 ± 0.8
FCC(F)CBr.O=C=CP1OS1 → O=C(CP1OS1)[C@@H](Br)[C@@H](F)CF: 72.2 ± 0.8, -15.9 ± 0.8
C=C1CN(O)N1.CC(C)C(F)=S → CC(C)C(F)(S)CC1=NN(O)C1: 12.0 ± 0.8, -24.5 ± 0.8
CCCP(C)O.O=C(F)N=S → CCCP(C)(O)=[N+]([S-])C(=O)F: -0.5 ± 2.1, -58.1 ± 2.1
CC(=O)NPO.N=C(N)CS → CC(O)(NPO)NC(=N)CS: 31.8 ± 0.8, 2.8 ± 0.8
N#C[C@@H]1O[C@H]1O.NC(N)=C=O → NC(N)C(=O)N=C=C1OC1O: 49.3 ± 0.8, 1.8 ± 0.8
N#C[C@@H]1O[C@H]1O.NC(N)=C=O → NC(N)=C([O-])[N+]#C[C@@H]1O[C@H]1O: 28.9 ± 2.1, 5.1 ± 0.8
N=C1CC12CS2.O=C/C(Cl)=C\C1=NOO1 → N[C@@]1([C@H](C(Cl)=C=O)C2=NOO2)C[C@]12CS2: 37.8 ± 1.1, -26.5 ± 1.1
CCPC(C)=O.N[C@@H]1N2O[C@]12O → CCP[C@@](C)(O)N[C@@H]1N2O[C@]12O: 40.4 ± 0.9, -3.9 ± 0.8